Computed reactions, easiest found (electronic energies, gas phase; products apart, ions in contact)

From C=C1C2C(=C=O)N12

| product | barrier (kcal/mol) | reaction energy (kcal/mol) |
|---|---|---|
| C=C=NC=C=C=O | 17 ± 2 | -40 ± 1 |
| C=C=CC#N.[C-]#[O+] | 24 ± 1 | -68 ± 1 |
| O=C1C[C@@]23[C@H]4N2[C@]143 | 41 ± 1 | 15 ± 1 |


From CC(C[SiH3])N/C=C/S

| product | barrier (kcal/mol) | reaction energy (kcal/mol) |
|---|---|---|
| C/C=C\[SiH3].N=CCS | 54 ± 1 | 19 ± 1 |
| C/C=C/[SiH3].N=CCS | 55 ± 1 | 18 ± 1 |
| C[C@@H]1C[SiH2][C@@H](S)CN1 | 56 ± 1 | -22 ± 1 |
| C=CC[SiH3].N=CCS | 58 ± 1 | 20 ± 1 |
| CC(C[SiH3])/N=C/CS | 61 ± 1 | -3 ± 1 |
| CC(C[SiH3])NCC=S | 61 ± 1 | 5 ± 1 |


From C=CCC(N)NNS

| product | barrier (kcal/mol) | reaction energy (kcal/mol) |
|---|---|---|
| C=CCC(N)[NH2+]N[S-] | 34 ± 1 | 23 ± 1 |
| C=CCC(N)[NH+]=N.[SH-] | 38 ± 1 | 27 ± 1 |
| C=CC.N=CNNS | 54 ± 1 | 10 ± 1 |
| C[C@@H]1C[C@H](N)NN1S | 57 ± 1 | -14 ± 1 |
| C[C@@H]1C[C@H](N)N1NS | 58 ± 2 | 0 ± 1 |